Calculated reaction energies (gas phase, electronic energies; relative to separate molecules; products apart, ions in contact; ±0.7 kcal/mol)

# CC#CCC(=O)SC.Nc1ccccc1

| product | reaction energy (kcal/mol) |
|---|---|
| CSC(=O)CC1=C(C)[C@@H]2C=C[C@@]1(N)C=C2 | -3.7 |

---

# CN1SCCNC1=S

| product | reaction energy (kcal/mol) |
|---|---|
| CN1SCCN=C1S | +15.4 |
| CSC1=NSCCN1 | +1.8 |
| C=CNC(=S)N(C)S | +18.4 |
| C=CSN(C)C(=N)S | +23.4 |
| C=NC(=S)N(C)SC | +20.9 |

---

# C=CC(=C)C.COCC(=O)SC

| product | reaction energy (kcal/mol) |
|---|---|
| C=CC(C)(C)O/C(=C/OC)SC | +8.9 |
| C=CC(C)(C)C(OC)C(=O)SC | -21.8 |
| C=CC(C)(C)COCC(=O)SC | -22.3 |

---

# CN(CCN)OC(C)(C)F

| product | reaction energy (kcal/mol) |
|---|---|
| C=C(C)ON(C)CCN.F | +22.3 |
| C/N=C/CN.CC(C)(O)F | -20.0 |
| C=NCCN.CC(C)(O)F | -17.0 |
| C/N=C/CN.CC(C)=O.F | -9.9 |

---

# BrC1CCN=N1.O=C1SC1O

| product | reaction energy (kcal/mol) |
|---|---|
| BrC1CCN=[NH+]1.O=CC(=O)[S-] | -4.5 |

---

# C=CCP(=[N+]=N)=C([O-])P

| product | reaction energy (kcal/mol) |
|---|---|
| C=CCP(#[N+]N)C([O-])=P | +10.9 |
| C=CCN[N+]#P=C([O-])P | -3.6 |
| C=CCPC(=O)P.N#N | -50.5 |
| CC1CP(=[N+]=N)=C([O-])P1 | -23.9 |
| C=CCP(N=N)C(O)=P | +2.1 |
| N=[N+]=P1=C([O-])PCCC1 | -22.2 |

---

# B1CC2=NC2O1.FC1=C(Cl)N(Br)N1

| product | reaction energy (kcal/mol) |
|---|---|
| FC(=[NH+]/[BH-]1CC2=NC2O1)/C(Cl)=N/Br | -60.3 |

---

# CC(C=C=S)OCN

| product | reaction energy (kcal/mol) |
|---|---|
| C/C=C/C=S.NC=O | -14.8 |
| C=N.CC(O)C=C=S | +18.9 |